Easiest reactions found, calculated (gas phase, electronic energies; reactants and products apart; closed-shell steps only)

Reactions of CCC/N=C/CS
1. C=C.C=NCCS; ΔE = 30.5 ± 0.5 kcal/mol   barrier 59.8 ± 0.5 kcal/mol  (loss of ethylene)
2. CCCN/C=C\S; ΔE = 1.8 ± 0.5 kcal/mol   barrier 65.2 ± 0.5 kcal/mol  ([1,3] hydrogen shift)
3. C=CCNCCS; ΔE = 10.2 ± 0.5 kcal/mol   barrier 68.6 ± 0.5 kcal/mol
4. C=C/N=C/CC.S; ΔE = 17.8 ± 0.5 kcal/mol   barrier 73.1 ± 0.5 kcal/mol  (loss of hydrogen sulfide)

---

Reactions of F/C(Cl)=C1\N=CPN1
1. FC(Cl)c1ncp[nH]1; ΔE = -35.3 ± 0.6 kcal/mol   barrier 47.8 ± 0.6 kcal/mol  ([1,5] hydrogen shift)
2. F[C@]1(Cl)[C@H]2N=CPN21; ΔE = 11.0 ± 0.6 kcal/mol   barrier 76.6 ± 0.6 kcal/mol
3. F/C(Cl)=C1/N=[PH]=CN1; ΔE = 29.9 ± 0.6 kcal/mol   barrier 100.7 ± 0.6 kcal/mol  ([1,4] hydrogen shift)

---

Reactions of C#CC(=C)C=O.C=CN=C=CC
1. C#CC1=COC(C)/C(=N\C=C)C1; ΔE = -38.2 ± 0.8 kcal/mol   barrier 22.0 ± 0.8 kcal/mol  ([4+2] cycloaddition)

---

Reactions of C=C1C2SCN12.C=CC(C)ON
1. C/C(=C/C[C@]1(C)[C@H]2SCN21)ON; ΔE = -41.0 ± 0.8 kcal/mol   barrier 31.8 ± 0.9 kcal/mol  (addition)

---

Reactions of CO/N=C(/N)O.PCS/C=C/S
1. CO/N=C(/N)OC(CS)SCP; ΔE = -5.0 ± 0.8 kcal/mol   barrier 40.6 ± 0.8 kcal/mol  (addition)

---

Reactions of [BH3-][O+](C)C(=O)OCC(N)=O
1. BOC.NC(=O)COC=O; ΔE = -23.1 ± 0.7 kcal/mol   barrier 27.3 ± 0.7 kcal/mol
2. [BH3-][O+](C)C(=O)OCC(=N)O; ΔE = 13.7 ± 0.7 kcal/mol   barrier 48.7 ± 0.7 kcal/mol  ([1,3] hydrogen shift)
3. BOC(=O)OCC(N)=O.C; ΔE = -37.9 ± 0.7 kcal/mol   barrier 56.2 ± 0.8 kcal/mol  (loss of methane)

---

Reactions of N=C=C1N=C=C/C1=C/O
1. N=CC1=C(C=O)C=C=N1; ΔE = -18.8 ± 2.1 kcal/mol   barrier 12.8 ± 2.1 kcal/mol  ([1,5] hydrogen shift)

---

Reactions of COC(C)/C(=C/O)N1CO1
1. COC(C)/C(C=O)=N/CO; ΔE = -49.4 ± 0.7 kcal/mol   barrier 4.0 ± 0.7 kcal/mol
2. C=O.COC(C)C(=N)C=O; ΔE = -37.3 ± 0.7 kcal/mol   barrier 32.4 ± 2.1 kcal/mol  (loss of formaldehyde)
3. C/C=C(/CO)N1CO1.C=O; ΔE = 14.0 ± 0.7 kcal/mol   barrier 54.8 ± 0.7 kcal/mol  (loss of formaldehyde)

---

Reactions of O=C1N=C(F)CCN1
1. OC1=NCCC(F)=N1; ΔE = 9.5 ± 0.6 kcal/mol   barrier 46.1 ± 0.6 kcal/mol  ([1,3] hydrogen shift)
2. NC/C=C(/F)N=C=O; ΔE = 22.2 ± 0.6 kcal/mol   barrier 58.0 ± 0.6 kcal/mol
3. N=CCC(F)N=C=O; ΔE = 14.9 ± 0.6 kcal/mol   barrier 67.7 ± 0.6 kcal/mol
4. O=C1NCC=C(F)N1; ΔE = 0.7 ± 0.6 kcal/mol   barrier 85.7 ± 0.6 kcal/mol
5. N=C(F)CCN=C=O; ΔE = 7.5 ± 0.6 kcal/mol   barrier 85.8 ± 0.6 kcal/mol
6. F.O=C1N=C=CCN1; ΔE = 60.1 ± 0.6 kcal/mol   barrier 86.5 ± 0.6 kcal/mol  (loss of hydrogen fluoride)
7. OC1=NC(F)=CCN1; ΔE = 10.9 ± 0.6 kcal/mol   barrier 90.7 ± 0.6 kcal/mol  ([1,5] hydrogen shift)

---

Reactions of B/C(=C\O)OC(C)=C=C
1. [BH2-]=C1[O+]=C(C)C(=C)C1O; ΔE = -7.7 ± 0.7 kcal/mol   barrier 32.7 ± 0.7 kcal/mol  (ring closure (ring of 5))
2. BC1(CO)OC(=C)C1=C; ΔE = -2.0 ± 0.6 kcal/mol   barrier 62.4 ± 0.6 kcal/mol
3. C=C/C(C)=[O+]\[BH2-]C#CO; ΔE = -7.4 ± 0.6 kcal/mol   barrier 63.5 ± 0.6 kcal/mol

---

Reactions of CC(C)=CC[NH+]=[SiH-]
1. CC(C)=C1CN[SiH2]1; ΔE = -11.2 ± 0.5 kcal/mol   barrier 51.9 ± 0.5 kcal/mol
2. C=C(C)C.C=[N+]=[SiH-]; ΔE = 26.7 ± 0.5 kcal/mol   barrier 79.6 ± 2.1 kcal/mol

---

Reactions of C/C=C/OC=O
1. CC(C=O)C=O; ΔE = 2.4 ± 0.2 kcal/mol   barrier 52.2 ± 0.3 kcal/mol  ([1,3] shift of a group)
2. C#CC.O=CO; ΔE = 25.7 ± 0.3 kcal/mol   barrier 63.0 ± 0.2 kcal/mol  (loss of formic acid)
3. C/C=C/O.[C-]#[O+]; ΔE = 8.9 ± 0.2 kcal/mol   barrier 65.6 ± 0.2 kcal/mol  (loss of carbon monoxide)
4. C=O.CC=C=O; ΔE = 31.3 ± 0.2 kcal/mol   barrier 77.2 ± 0.3 kcal/mol  (loss of formaldehyde)
5. C=CC.O=C=O; ΔE = -18.6 ± 0.2 kcal/mol   barrier 82.7 ± 0.2 kcal/mol  (loss of carbon dioxide)